Substituent effects on [R]C(C)N=O, calculated (gas phase, electronic energies; lowest routes found; from a machine-learned potential)

R = ethynyl: C#CC(C)N=O → C#CC=C.N=O

barrier, kcal/mol
CC(C=O)N=O → C=CC=O.N=O: 44.6 ± 0.4
CC(=O)C(C)N=O → C=CC(C)=O.N=O: 44.7 ± 0.5
COC(=O)C(C)N=O → C=CC(=O)OC.N=O: 45.8 ± 0.6
CC(N=O)C(=O)O → C=CC(=O)O.N=O: 46.1 ± 0.5
CC(N=O)c1cccs1 → C=Cc1cccs1.N=O: 46.1 ± 0.6
CC(C#N)N=O → C=CC#N.N=O: 46.3 ± 0.4
C#CC(C)N=O → C#CC=C.N=O: 47.4 ± 0.4
C=C(C)C(C)N=O → C=CC(=C)C.N=O: 47.8 ± 2.1
CC#CC(C)N=O → C=CC#CC.N=O: 47.9 ± 2.1
CC(N=O)[N+](=O)[O-] → C=C[N+](=O)[O-].N=O: 48.1 ± 0.5
CC(N=O)c1ccc(Cl)cc1 → C=Cc1ccc(Cl)cc1.N=O: 48.3 ± 0.8
CC(N=O)C(N)=O → C=CC(N)=O.N=O: 48.6 ± 0.5
CC(N=O)S(C)(=O)=O → C=CS(C)(=O)=O.N=O: 49.1 ± 0.6
COC(C)N=O → C=COC.N=O: 50.0 ± 0.4
CSC(C)N=O → C=CSC.N=O: 50.1 ± 0.4
CC(S)N=O → C=CS.N=O: 50.5 ± 0.3
CC([SiH3])N=O → C=C[SiH3].N=O: 51.5 ± 0.7
CC(N=O)B(O)O → C=CB(O)O.N=O: 51.6 ± 0.5